Calculated barriers (gas phase, electronic energies; ±3 kJ/mol)

Reactions of CN/C(O)=C(\F)C(N)(O)CBr
  C[NH2+]/C([O-])=C(\F)C(N)(O)CBr   Ea = 156 kJ/mol  ([1,3] hydrogen shift)
  CBr.CNC(=O)/C(F)=C(/N)O   Ea = 216 kJ/mol  (loss of bromomethane)
  CN/C(O)=C(\F)C(=N)CBr.O   Ea = 262 kJ/mol  (loss of water)
  C[N-]/C(O)=C(\F)C([NH3+])(O)CBr   Ea = 263 kJ/mol